[R]C(C)=N with hydrogen cyanide (addition): computed barriers for 5 substituents R (electronic energies, gas phase; relative to separate molecules; closed-shell steps only; lowest routes found; machine-learned potential, ±0.4 kcal/mol)

R = cyano: C#N.CC(=N)C#N → C=NNC(=C)C#N

| R | barrier (kcal/mol) | reaction energy (kcal/mol) |
|---|---|---|
| cyano | 53.9 | +17.1 |
| H | 54.8 | +16.9 |
| difluoromethyl | 56.3 | +18.7 |
| fluoro | 58.9 | +28.2 |
| chloro | 62.5 | +28.2 |